Computed reactions, easiest found (gas phase, electronic energies; reactants and products apart; closed-shell steps only; from a machine-learned potential)

{
 "reactant": "C[C@](C[SiH3])(OC(=N)Cl)[C@@H](O)Cl",
 "reactions_kj_mol": [
  {
   "product": "CC(C=O)(C[SiH3])OC(=N)Cl.Cl",
   "reaction_energy": 43,
   "barrier": 135,
   "error": 3,
   "type": "loss of hydrogen chloride"
  },
  {
   "product": "C/C(=C\\[SiH3])C(O)Cl.NC(=O)Cl",
   "reaction_energy": -2,
   "barrier": 146,
   "error": 3
  },
  {
   "product": "C[C@]1(C[SiH3])O[C@](N)(Cl)O[C@H]1Cl",
   "reaction_energy": -30,
   "barrier": 152,
   "error": 3
  },
  {
   "product": "C[C@](C[SiH3])(OC#N)[C@@H](O)Cl.Cl",
   "reaction_energy": 78,
   "barrier": 200,
   "error": 3,
   "type": "loss of hydrogen chloride"
  },
  {
   "product": "C[C@]1([C@@H](O)Cl)C[SiH2]N[C@@H](Cl)O1",
   "reaction_energy": -111,
   "barrier": 217,
   "error": 3
  },
  {
   "product": "C[C@](C[SiH2]Cl)(OC=N)[C@@H](O)Cl",
   "reaction_energy": -132,
   "barrier": 265,
   "error": 3
  }
 ]
}

{
 "reactant": "C=CC#CC(=C=O)C(C)(O)O",
 "reactions_kj_mol": [
  {
   "product": "C=CC#CC(=C=O)C(C)=O.O",
   "reaction_energy": 12,
   "barrier": 176,
   "error": 2,
   "type": "loss of water"
  },
  {
   "product": "C.C=CC#CC(=C=O)C(=O)O",
   "reaction_energy": -19,
   "barrier": 343,
   "error": 2,
   "type": "loss of methane"
  }
 ]
}

{
 "reactant": "CC1=C(Cl)P(C)CO1",
 "reactions_kj_mol": [
  {
   "product": "CC1=C(P(C)Cl)CO1",
   "reaction_energy": 11,
   "barrier": 347,
   "error": 2
  },
  {
   "product": "C=C=C(Cl)P(C)CO",
   "reaction_energy": 131,
   "barrier": 359,
   "error": 2
  }
 ]
}

{
 "reactant": "NOC(=C=C(N)O)CNO",
 "reactions_kj_mol": [
  {
   "product": "NC(=O)C#CCNO.NO",
   "reaction_energy": -12,
   "barrier": 110,
   "error": 3
  },
  {
   "product": "N.NOC(=C=C=O)CNO",
   "reaction_energy": 27,
   "barrier": 183,
   "error": 3,
   "type": "loss of ammonia"
  },
  {
   "product": "N=C(O)C#CCNO.NO",
   "reaction_energy": 35,
   "barrier": 186,
   "error": 3
  },
  {
   "product": "N=C(O)/C=C(/CNO)ON",
   "reaction_energy": -110,
   "barrier": 197,
   "error": 3,
   "type": "[1,3] hydrogen shift"
  },
  {
   "product": "N=CC(=C=C(N)O)ON.O",
   "reaction_energy": -117,
   "barrier": 268,
   "error": 3,
   "type": "loss of water"
  }
 ]
}

{
 "reactant": "NCSC(=S)CO",
 "reactions_kj_mol": [
  {
   "product": "NCS/C(S)=C\\O",
   "reaction_energy": 6,
   "barrier": 238,
   "error": 2,
   "type": "[1,3] hydrogen shift"
  },
  {
   "product": "NCS.S=C1CO1",
   "reaction_energy": 165,
   "barrier": 274,
   "error": 2
  }
 ]
}

{
 "reactant": "CC#CC(Cl)(OC)C(=O)S",
 "reactions_kj_mol": [
  {
   "product": "CC#CC(Cl)(OC)C(O)=S",
   "reaction_energy": 20,
   "barrier": 146,
   "error": 3,
   "type": "[1,3] hydrogen shift"
  },
  {
   "product": "CC=C=C(Cl)OC.O=C=S",
   "reaction_energy": -32,
   "barrier": 173,
   "error": 3
  },
  {
   "product": "C=O.CC=C=C(Cl)C(=O)S",
   "reaction_energy": 37,
   "barrier": 214,
   "error": 3,
   "type": "loss of formaldehyde"
  },
  {
   "product": "COC1=C(Cl)C(C)SC1=O",
   "reaction_energy": -164,
   "barrier": 246,
   "error": 9
  },
  {
   "product": "C=O.CC#C/C(Cl)=C(\\O)S",
   "reaction_energy": 85,
   "barrier": 267,
   "error": 3,
   "type": "loss of formaldehyde"
  },
  {
   "product": "CC1COC(C(=O)S)=C1Cl",
   "reaction_energy": -141,
   "barrier": 275,
   "error": 3
  },
  {
   "product": "CC#CC(Cl)OC.O=C=S",
   "reaction_energy": -40,
   "barrier": 294,
   "error": 3
  }
 ]
}

{
 "reactant": "OCP1CCCC(Cl)(Br)O1",
 "reactions_kj_mol": [
  {
   "product": "Br.OCP1CCC=C(Cl)O1",
   "reaction_energy": 78,
   "barrier": 112,
   "error": 3,
   "type": "loss of hydrogen bromide"
  },
  {
   "product": "O=C(Cl)CCCP(Br)CO",
   "reaction_energy": -59,
   "barrier": 163,
   "error": 3
  },
  {
   "product": "C=O.ClC1(Br)CCCPO1",
   "reaction_energy": 86,
   "barrier": 389,
   "error": 3,
   "type": "loss of formaldehyde"
  }
 ]
}

{
 "reactant": "C=Cc1ccco1.[CH2-][S+](C)C",
 "reactions_kj_mol": [
  {
   "product": "C[S+](C)CC[CH-]c1ccco1",
   "reaction_energy": -26,
   "barrier": 84,
   "error": 3,
   "type": "addition"
  },
  {
   "product": "C=C[C-]1C=CC(C[S+](C)C)O1",
   "reaction_energy": 124,
   "barrier": 135,
   "error": 3,
   "type": "addition"
  },
  {
   "product": "[CH2-]C(C[S+](C)C)c1ccco1",
   "reaction_energy": 94,
   "barrier": 136,
   "error": 4,
   "type": "addition"
  },
  {
   "product": "C=CC1(C[S+]([CH2-])C)C=CCO1",
   "reaction_energy": 11,
   "barrier": 261,
   "error": 3,
   "type": "addition"
  },
  {
   "product": "C=CC1C=CC(C[S+]([CH2-])C)O1",
   "reaction_energy": 6,
   "barrier": 285,
   "error": 3,
   "type": "addition"
  }
 ]
}